Isomers, calculated energies in kcal/mol (electronic energies, gas phase; best shapes found; from a machine-learned potential)

isomer,energy
C#CCC([O-])CC=C,0
[C-]#CCC(O)CC=C,1 ± 1
[CH-]=C=CC(O)CC=C,4 ± 1
C=CCC1C[C-]=CO1,5 ± 1
C#CCC(O)C[C-]=C,20 ± 1
C#CCC1C[CH-]CO1,24 ± 1

isomer,energy
CCC(Cl)c1cccs1,0
CC/C(Cl)=C1/C=CCS1,14 ± 1
CC/C(Cl)=C1\C=CCS1,14 ± 1
C[C@H]1[C@H](Cl)[C@]12C=CCS2,29 ± 1
CCC(Cl)C=C=CC=S,46 ± 1

isomer,energy
C=C(CC[O-])C1CCC1,0
C=C(CCO)[C-]1CCC1,6 ± 1
[CH-]=C(CCO)C1CCC1,18 ± 1
C1CC([C-]2CCOC2)C1,21 ± 1
C=C1CCOCC1C[CH2-],22 ± 2
C=C(/C=C/C[CH2-])CCO,22 ± 1
C=CC([CH2-])C(=C)CCO,27 ± 1

isomer,energy
C/C=C(\O)C(C)N,0
CC[C@]1(O)N[C@@H]1C,13 ± 1
CC[C@]1(O)N[C@H]1C,13 ± 1

isomer,energy
C=C1C=NBNC1,0
BNCC(=C)C#N,18 ± 1
C=C1C=N[BH2-][NH+]=C1,24 ± 1
CC12C=NBN1C2,28 ± 1
CC1=CN=BNC1,34 ± 1
C=C1C=[NH+][BH-]2NC21,35 ± 1
C=C=C/N=[BH-]\[NH+]=C,64 ± 1
B1NCC2=CN1C2,74 ± 1

isomer,energy
C#CCCC(Cl)OC(C)=O,0
C[C@]1(O)C=C=CC[C@H](Cl)O1,20 ± 1
C#CCCC(Cl)OC(=C)O,27 ± 1

isomer,energy
C#CCC([O-])CC(=C)C(=C)C,0
C=C(C)C(=C)CC1C[C-]=CO1,7 ± 1
C#CCC1CC(=C)[C-](C)CO1,9 ± 1
C#CCC(O)CC(=C)C(=C)[CH2-],10 ± 1
C#CCC1C/C(=C(/[CH2-])C)CO1,11 ± 1
C#CCC1C/C(=C(\[CH2-])C)CO1,12 ± 1
C#CCC(O)CC(=[CH-])C(=C)C,18 ± 1
[CH-]=C1CC(CC(=C)C(=C)C)O1,22 ± 1

isomer,energy
C/C=C/CN(C=O)CC,0
C/C=C\CN(C=O)CC,1 ± 1
C=CC1CN(CC)CO1,21 ± 1
C=C=CCN(CC)CO,40 ± 1

isomer,energy
C#COC=C=C(CC)C(=N)S,0
C#COC#C/C(CC)=C(\N)S,15 ± 1
C#COC#C/C(CC)=C(\[NH3+])[S-],31 ± 1
CCC1=C=C=[O+][C-]=CC1(N)S,55 ± 1

isomer,energy
C[C@H]1CC[C@H](Cl)C1,0
C=CCC(Cl)CC,16 ± 1
C=CC(Cl)CCC,17 ± 1